Computed reactions, easiest found (gas phase, no zero-point energy; closed-shell steps only)

Start: CC[C@H](N)[C@@H](C)C(=O)C#N
* CC[C@@H]1NC(=N)C(=O)[C@@H]1C, Ea = 65 ± 1 kcal/mol, ΔE -14 ± 1 kcal/mol

* * *

Start: CC1(C)C=CN=CC1
* C=C/N=C\C=C(C)C, Ea = 53 ± 1 kcal/mol, ΔE 18 ± 1 kcal/mol  (ring opening)
* CC1=CC=NC(C)C1, Ea = 58 ± 1 kcal/mol, ΔE -3 ± 1 kcal/mol  ([1,5] shift of a group)
* CC1(C)[C@H]2C=NC[C@H]21, Ea = 61 ± 1 kcal/mol, ΔE 8 ± 1 kcal/mol
* C[C@]12CCN=C[C@H]1C2, Ea = 62 ± 1 kcal/mol, ΔE 7 ± 1 kcal/mol
* CC1(C)C[C]N=CC1, Ea = 78 ± 1 kcal/mol, ΔE 52 ± 1 kcal/mol  ([1,4] hydrogen shift)

* * *

Start: CC1=C(Br)C2NN=C12
* C/C(C#N)=C(\Br)C=N, Ea = 25 ± 2 kcal/mol, ΔE -85 ± 1 kcal/mol
* CC1=C(Br)C=C1N=N, Ea = 28 ± 2 kcal/mol, ΔE -6 ± 1 kcal/mol  (ring opening)
* CC1=C=NNC=C1Br, Ea = 28 ± 1 kcal/mol, ΔE -32 ± 1 kcal/mol  (ring opening)
* C[C@]12N3N[C@H]4[C@]1(Br)[C@]432, Ea = 37 ± 1 kcal/mol, ΔE 28 ± 1 kcal/mol
* CC1=C2N=N[C@H]2[C@@H]1Br, Ea = 49 ± 1 kcal/mol, ΔE 6 ± 1 kcal/mol  ([1,5] hydrogen shift)
* CC1=C(Br)CN=N[C]1, Ea = 72 ± 1 kcal/mol, ΔE -8 ± 1 kcal/mol

* * *

Start: C/C(N)=N\OC#C[SiH2]CBr
* C/C(N)=N\C(=C=O)[SiH2]CBr, Ea = 22 ± 2 kcal/mol, ΔE -57 ± 1 kcal/mol  ([1,3] shift of a group)
* CC(=N)NOC#C[SiH2]CBr, Ea = 51 ± 1 kcal/mol, ΔE 10 ± 1 kcal/mol  ([1,3] hydrogen shift)
* C/C(N)=N\OC#C[SiH](C)Br, Ea = 55 ± 1 kcal/mol, ΔE -40 ± 1 kcal/mol